Lowest calculated barriers found (gas phase, electronic energies; products apart)

Reactions of Cc1ccc(C(C)(N)O)cc1
- CC(=O)c1ccc(C)cc1.N: reaction energy 20 ± 3 kJ/mol, Ea = 170 ± 3 kJ/mol  (loss of ammonia)
- CC(=N)c1ccc(C)cc1.O: reaction energy 41 ± 3 kJ/mol, Ea = 226 ± 3 kJ/mol  (loss of water)
- C=C(N)c1ccc(C)cc1.O: reaction energy 58 ± 3 kJ/mol, Ea = 236 ± 3 kJ/mol  (loss of water)
- C.Cc1ccc(C(N)=O)cc1: reaction energy -23 ± 3 kJ/mol, Ea = 321 ± 3 kJ/mol  (loss of methane)
- CC(=N)O.Cc1ccccc1: reaction energy 41 ± 3 kJ/mol, Ea = 387 ± 3 kJ/mol
- C.Cc1ccc(C(=N)O)cc1: reaction energy 24 ± 3 kJ/mol, Ea = 413 ± 3 kJ/mol  (loss of methane)
Reactions of NC(O)(CBr)c1ccncc1
- N.O=C(CBr)c1ccncc1: reaction energy 39 ± 3 kJ/mol, Ea = 164 ± 3 kJ/mol  (loss of ammonia)
- N=C(CBr)c1ccncc1.O: reaction energy 48 ± 3 kJ/mol, Ea = 240 ± 3 kJ/mol  (loss of water)
- CBr.NC(=O)c1ccncc1: reaction energy -7 ± 3 kJ/mol, Ea = 292 ± 3 kJ/mol  (loss of bromomethane)
- N[C@]1(CBr)O[C@@]12C=CN=CC2: reaction energy 172 ± 3 kJ/mol, Ea = 342 ± 3 kJ/mol
- N=C(O)CBr.c1ccncc1: reaction energy 49 ± 3 kJ/mol, Ea = 392 ± 9 kJ/mol